Lowest calculated barriers found (gas phase, electronic energies; products apart; machine-learned potential, ±0.03 eV)

Start: O=CC(=O)C(CF)C(=O)S
* O=C/C(O)=C/CF.O=C=S, activation energy 1.18 eV, energy change -0.43 eV
* O=CC(=O)C(CF)C(O)=S, activation energy 1.44 eV, energy change 0.06 eV  ([1,3] hydrogen shift)
* O=C1S[C@H](O)C(=O)[C@H]1CF, activation energy 1.66 eV, energy change -0.63 eV
* O=C1[C@H](CF)C(=S)O[C@@H]1O, activation energy 1.77 eV, energy change -0.17 eV
* O=C1S[C@H](O)C(=O)[C@@H]1CF, activation energy 1.89 eV, energy change -0.62 eV
* O=C/C(O)=C(/CF)C(=O)S, activation energy 2.89 eV, energy change -0.07 eV  ([1,3] hydrogen shift)